ClC/C=C/c1ccco1 with 4 partners: lowest computed barriers found (electronic energies, gas phase; relative to separate molecules; ±1 kcal/mol)

| partner | products | barrier (kcal/mol) | reaction energy (kcal/mol) |
|---|---|---|---|
| cyclopentadiene | ClC[C@@H]1[C@@H](c2ccco2)[C@@H]2C=C[C@H]1C2 | 17 | -26 |
| furan | ClC[C@@H]1[C@@H](c2ccco2)[C@H]2C=C[C@@H]1O2 | 23 | -11 |
| acetic acid | CC(=O)OC(CCl)Cc1ccco1 | 37 | -13 |
| formic acid | O[C@@H]1O[C@H](CCl)C=C2OC=C[C@@H]21 | 38 | 9 |